Isomers by computed energy, kJ/mol (gas phase, electronic energies; best shapes found)

C=CBSC  0
CBCC=S  82 ± 2
[BH2-]=C/C=[S+]/C  112 ± 2
C[S+]1[BH-]2CC21  158 ± 2

CC[C@H]1CNC[C@@H]1F  0
C=NCC(F)CCC  49 ± 2
C/C=C/CNCCF  83 ± 2
CCC1C[NH2+]C[C-]1F  306 ± 2

C=CC(C=O)[SiH2]C  0
C=C(CC=O)[SiH2]C  8 ± 2
C[SiH2]C1C=COC1  8 ± 2
C[SiH2]C1=CCOC1  9 ± 2
C1CC2(CO1)C[SiH2]2  107 ± 2

O=C(Br)[C@H]1[C@@H]2OC=NC(=O)[C@@H]21  0
C=NC(=O)C1OC(Br)=CC1=O  35 ± 3
O=C1N=CO[C@H]2C=C(Br)O[C@H]12  61 ± 3
O=C1N=CO/C(=C/[C]Br)C1O  283 ± 9

NCC(=O)CP  0
NCC1CPO1  10 ± 2
NCC1(O)CP1  43 ± 2
N/C=C(/O)CP  52 ± 2

COC1=N[C@H](C)O[C@H]1O  0
C/C=N\C(OC)C(=O)O  22 ± 3
CO/C(C=O)=N/C(C)O  54 ± 3
C/C=N/C(O)(C=O)OC  56 ± 3
CO[C@]12N[C@H](C)O[C@H]1O2  108 ± 3